Computed reactions, easiest found (gas phase, electronic energies; products apart)

Reactant: CC(C)[C@H]1C[C@H](N)S1
Product: CC(C)C(S)CC=N
Barrier: 155 ± 2 kJ/mol
Reaction energy: +16 ± 2 kJ/mol

Reactant: CC(C)[C@H]1C[C@H](N)S1
Product: CC(C)C(S)/C=C/N
Barrier: 217 ± 2 kJ/mol
Reaction energy: +18 ± 2 kJ/mol

Reactant: CC(C)[C@H]1C[C@H](N)S1
Product: C=CC(C)C.NC=S
Barrier: 236 ± 2 kJ/mol
Reaction energy: +61 ± 2 kJ/mol

Reactant: CC(C)[C@H]1C[C@H](N)S1
Product: CC(C)=CCC(N)S
Barrier: 285 ± 9 kJ/mol
Reaction energy: +18 ± 2 kJ/mol

Reactant: CC(C)[C@H]1C[C@H](N)S1
Product: CC1(C)CCC(N)S1
Barrier: 300 ± 2 kJ/mol
Reaction energy: -59 ± 2 kJ/mol

Reactant: CC(C)[C@H]1C[C@H](N)S1
Product: CC(C)C1C=CS1.N
Barrier: 303 ± 2 kJ/mol
Reaction energy: +88 ± 2 kJ/mol